Loss of hydrogen sulfide, calculated barrier and reaction energy (electronic energies, gas phase; products apart; closed-shell steps only; from a machine-learned potential)

barrier, reaction energy in kcal/mol
CCC(C)(S)CSC | C=C(CC)CSC.S | 63 ± 1 | 20 ± 1
CN(S)C(C)(C)O | C=NC(C)(C)O.S | 65 ± 2 | 6 ± 1
OC(O)(O)S | O=C(O)O.S | 32 ± 1 | -12 ± 1
C/N=N/CS | C=NN=C.S | 65 ± 2 | 16 ± 1
CC(C)([SiH3])S | C=C(C)[SiH3].S | 67 ± 1 | 21 ± 1
CC#CC(F)(S)C#N | C=C=C=C(F)C#N.S | 67 ± 1 | 25 ± 1